Lowest calculated barriers found (gas phase, electronic energies; relative to separate molecules; closed-shell steps only; from a machine-learned potential, ±3 kJ/mol)

# O=C=C1CC1O.[C]1OC2CN12
- O=C=C1C[C@H]1O[C]O[C@@H]1CN1: barrier 118 kJ/mol, energy change -179 kJ/mol
- [O-]C1=C([N+]23[C]OC2C3)C(O)C1: barrier 120 kJ/mol, energy change 1 kJ/mol
- O=C(C1CC1O)[N+]12[C]O[C-]1C2: barrier 144 kJ/mol, energy change -32 kJ/mol  (addition)

* * *

# OC1CCC=NCC1
- C1C[C@H]2CC[C@@H](N1)O2: barrier 219 kJ/mol, energy change -40 kJ/mol
- C=CC(O)CCC=N: barrier 306 kJ/mol, energy change 60 kJ/mol
- CC/N=C\CCC=O: barrier 379 kJ/mol, energy change 41 kJ/mol
- CCC1CCN=CO1: barrier 391 kJ/mol, energy change -25 kJ/mol

* * *

# C[C@H]1CN[C@@H](C)C(Cl)=N1
- C[C@H]1CN[C@@](C)(Cl)C=N1: barrier 241 kJ/mol, energy change -12 kJ/mol
- C=C/C(Cl)=N\C(C)CN: barrier 297 kJ/mol, energy change 74 kJ/mol
- C=N[C@@H](C)[C@H](Cl)/N=C/C: barrier 332 kJ/mol, energy change 74 kJ/mol